Loss of water, calculated barrier and reaction energy (electronic energies, gas phase; products apart; closed-shell steps only)

(barrier, reaction energy; kcal/mol)
CC[C@]1(C)CC[C@H](O)C1>>CCC1(C)C=CCC1.O  67.5 ± 0.4  11.4 ± 0.4
N[C@H](O)[C@@]1(F)C[C@@H](O)C1>>N=C[C@@]1(F)C[C@@H](O)C1.O  59.9 ± 0.6  18.3 ± 0.6
NCO>>C=N.O  58.9 ± 0.2  14.9 ± 0.2
C=C(C)C(=O)C(CO)NO>>C=C(C)C(=O)C(=N)CO.O  59.7 ± 0.7  -26.7 ± 0.7
C=CN/C(O)=C(\Br)C(=C)C>>C=CN=C=C(Br)C(=C)C.O  66.1 ± 0.7  27.0 ± 0.7
CCB(C)C(O)C#C[SiH3]>>CCB(C)C=C=C=[SiH2].O  76.6 ± 0.7  24.4 ± 0.6
CC(=O)C1(O)CCCC1>>CC(=O)C1=CCCC1.O  69.2 ± 0.4  11.6 ± 0.4
C/N=C/[C@H](OC)[C@@H](O)NC>>C/N=C/C(/C=N/C)OC.O  64.9 ± 0.7  13.2 ± 0.7
O=C/C=C/O>>C#CC=O.O  84.4 ± 0.2  37.3 ± 0.2
CC1=CC(C)(C)C1(O)O>>CC1=CC(C)(C)C1=O.O  43.4 ± 0.4  2.9 ± 0.4